Loss of methylamine: 12 computed examples (gas phase, electronic energies; products apart; closed-shell steps only; ±3 kJ/mol)

(reaction energy; kJ/mol)
CN[C@](C)(O)[C@@H](NO)ON → CC(=O)C(NO)ON.CN: +60
CNC(NC)C(C)CN → C/N=C/C(C)CN.CN: +51
CNN1CC(F)=C1Cl → CN.FC1=C(Cl)N=C1: +117
C[C@H](OCN)[C@](C)(O)Cl → CC(=O)C(C)(O)Cl.CN: +16
COC(N)(CN)OC → CN.COC(=O)CN: -20
C/C=C(\C)C(C)(C)NC → C=C(C)/C(C)=C/C.CN: +62
C=C(O)CC(S)CN → C=C(O)CC=S.CN: +107
N#CNCC(S)(CN)CBr → CN.N#CNCC(=S)CBr: +111
C=C(F)C(C)N(C)CN → C=NC(C)C(=C)F.CN: +68
NCNC/C(=C/O[SiH3])CCl → CN.N=C/C(=C/O[SiH3])CCl: +52
COCN(C)CN → C=NCOC.CN: +87
C=C(CC)C(C)(O)CN → C=C(CC)C(C)=O.CN: +45